[1,3] hydrogen shift, calculated (gas phase, no zero-point energy; closed-shell steps only; from a machine-learned potential)

barrier, reaction energy in kcal/mol
C/C(O)=C\O[SiH](C)C → CC(=O)CO[SiH](C)C: 58.2 ± 0.6, -10.2 ± 0.6
O=C1NC(=O)C(C(F)F)N1 → O=C1N=C(O)C(C(F)F)N1: 58.5 ± 0.7, 16.9 ± 0.7
CS(=O)CNC(=O)Cc1ccco1 → CS(=O)C[NH2+]/C([O-])=C\c1ccco1: 79.4 ± 0.9, 36.6 ± 0.9
C=C(C)CNC(=O)CS(C)=O → C=C(C)CN/C(O)=C\S(C)=O: 57.9 ± 0.8, 22.8 ± 0.8
CNC(=O)CO → CN/C(O)=C\O: 67.8 ± 0.4, 28.8 ± 0.4
O=C(CC(F)(F)F)NCC(F)F → O/C(=C/C(F)(F)F)NCC(F)F: 62.5 ± 0.8, 23.8 ± 0.8
C=C(C)CC(=O)NCC → C=C(C)/C=C(/O)NCC: 64.2 ± 0.6, 24.5 ± 0.6
CC(=O)NCC(=O)NCC(=O)O → CC(=O)NCC(=O)NC=C(O)O: 73.8 ± 0.8, 19.0 ± 0.8
CC(=O)NCS → CC(=O)[NH2+]C[S-]: 48.4 ± 0.4, 40.2 ± 0.4
O=C1NC(=O)C(CO)N1 → O=C1N=C(O)C(CO)N1: 59.0 ± 0.6, 17.4 ± 0.6
O=c1cc(OC(F)(F)F)[nH]c(=O)[nH]1 → O=c1cc(OC(F)(F)F)nc(O)[nH]1: 45.7 ± 0.9, 6.3 ± 0.9
O=C(CCCl)NCF → O/C(=C\CCl)NCF: 65.6 ± 0.6, 21.5 ± 0.6
O=C1NC(=O)[C@H]([C@H]2CO2)N1 → O=C1N=C(O)[C@H]([C@H]2CO2)N1: 57.4 ± 0.7, 16.2 ± 0.7
CN(C)CC(=O)NCCN → CN(C)/C=C(\[O-])[NH2+]CCN: 78.8 ± 0.7, 43.9 ± 0.7
C=C(CC(N)=O)C(O)=S → C=C(CC(=N)O)C(O)=S: 47.2 ± 0.6, 12.3 ± 0.6